Calculated reactions, lowest barriers found (electronic energies, gas phase; reactants and products apart)

# C#CC(=O)OC.C#[N+][O-]
  COC(=O)c1ccno1   ΔE -346 ± 3 kJ/mol, barrier 50 ± 3 kJ/mol
  COC(=O)c1cnoc1   ΔE -357 ± 3 kJ/mol, barrier 50 ± 3 kJ/mol
# C#CC(C)(C)C.C#[N+][O-]
  CC(C)(C)c1ccno1   ΔE -342 ± 3 kJ/mol, barrier 54 ± 3 kJ/mol
  CC(C)(C)c1cnoc1   ΔE -327 ± 3 kJ/mol, barrier 67 ± 3 kJ/mol
  C=NOC#CC(C)(C)C   ΔE -50 ± 3 kJ/mol, barrier 180 ± 3 kJ/mol
  C#[N+]/C=C(\[O-])C(C)(C)C   ΔE -236 ± 3 kJ/mol, barrier 252 ± 3 kJ/mol
  C#N.CC(C)(C)C1=CO1   ΔE -17 ± 3 kJ/mol, barrier 392 ± 9 kJ/mol
# C#C.C#[N+][O-]
  c1cnoc1   ΔE -337 ± 1 kJ/mol, barrier 56 ± 2 kJ/mol
  C#CON=C   ΔE -54 ± 2 kJ/mol, barrier 186 ± 2 kJ/mol
  C#C.[C-]#[N+]O   ΔE 61 ± 2 kJ/mol, barrier 266 ± 2 kJ/mol
# C#Cc1cccs1.C#[N+][O-]
  c1csc(-c2cnoc2)c1   ΔE -327 ± 3 kJ/mol, barrier 62 ± 3 kJ/mol
  c1csc(-c2ccno2)c1   ΔE -338 ± 3 kJ/mol, barrier 69 ± 3 kJ/mol
  C#C[C@]12C=NO[C@H]1C=CS2   ΔE -85 ± 3 kJ/mol, barrier 87 ± 3 kJ/mol
  C=NOC#Cc1cccs1   ΔE -55 ± 3 kJ/mol, barrier 164 ± 3 kJ/mol
  C#N.C1=C(c2cccs2)O1   ΔE -15 ± 3 kJ/mol, barrier 233 ± 3 kJ/mol
  C#CC1=S(#CN=O)C=CC1   ΔE 195 ± 3 kJ/mol, barrier 242 ± 3 kJ/mol
  C#CC(=O)/C=C\C=S.C#N   ΔE -85 ± 3 kJ/mol, barrier 377 ± 3 kJ/mol
# C#CS(C)=O.C#[N+][O-]
  CS(=O)c1cnoc1   ΔE -344 ± 3 kJ/mol, barrier 28 ± 2 kJ/mol
  C[s+]1[c-]conco1   ΔE -58 ± 2 kJ/mol, barrier 99 ± 2 kJ/mol
  C#CSO/C=N\OC   ΔE -112 ± 2 kJ/mol, barrier 203 ± 2 kJ/mol
# C#Cc1ccc(F)cc1.C#[N+][O-]
  Fc1ccc(-c2ccno2)cc1   ΔE -340 ± 4 kJ/mol, barrier 57 ± 4 kJ/mol
  C#CC1=CC=C(F)[C@H]2ON=C[C@@H]12   ΔE -51 ± 4 kJ/mol, barrier 83 ± 4 kJ/mol
  C#C[C@]12C=CC(F)=C[C@H]1ON=C2   ΔE -29 ± 4 kJ/mol, barrier 108 ± 4 kJ/mol
  C=NOC#Cc1ccc(F)cc1   ΔE -53 ± 4 kJ/mol, barrier 167 ± 4 kJ/mol
  C#CC1=CC=C(F)[C@H]2C=[N+]([O-])[C@@H]12   ΔE 47 ± 4 kJ/mol, barrier 174 ± 9 kJ/mol
  [C-]#[N+]OC1(F)C=CC(=C=C)C=C1   ΔE 81 ± 4 kJ/mol, barrier 191 ± 4 kJ/mol
  C#CC1=CC=C(F)[C@H]2O[C@@H]12.C#N   ΔE -30 ± 4 kJ/mol, barrier 249 ± 4 kJ/mol
# C#CSC.C#[N+][O-]
  CSc1ccno1   ΔE -334 ± 2 kJ/mol, barrier 52 ± 2 kJ/mol
  CSc1cnoc1   ΔE -324 ± 2 kJ/mol, barrier 54 ± 2 kJ/mol
  C#C[S+](C)/C=N\[O-]   ΔE 53 ± 2 kJ/mol, barrier 84 ± 2 kJ/mol
  [C-]#[N+]OC(=C)SC   ΔE -69 ± 2 kJ/mol, barrier 143 ± 2 kJ/mol
  C=C(C#[N+][O-])SC   ΔE -178 ± 2 kJ/mol, barrier 152 ± 2 kJ/mol
  C#N.C[S+]=C=C[O-]   ΔE -102 ± 2 kJ/mol, barrier 166 ± 2 kJ/mol
  C#CSC/C=N\O   ΔE -135 ± 2 kJ/mol, barrier 203 ± 2 kJ/mol
# C#CCO.C#[N+][O-]
  OCc1ccno1   ΔE -341 ± 2 kJ/mol, barrier 50 ± 2 kJ/mol
  OCc1cnoc1   ΔE -333 ± 2 kJ/mol, barrier 52 ± 2 kJ/mol
  C#CCO/C=N\O   ΔE -110 ± 2 kJ/mol, barrier 112 ± 2 kJ/mol
  C#CCO.[C-]#[N+]O   ΔE 61 ± 2 kJ/mol, barrier 179 ± 2 kJ/mol
  C#CC(O)/C=N\O   ΔE -136 ± 2 kJ/mol, barrier 208 ± 2 kJ/mol
  C=C=CO.[C-]#[N+]O   ΔE 49 ± 2 kJ/mol, barrier 276 ± 2 kJ/mol
# C#CC(F)(F)F.C#[N+][O-]
  FC(F)(F)c1cnoc1   ΔE -352 ± 3 kJ/mol, barrier 46 ± 3 kJ/mol
  FC(F)(F)c1ccno1   ΔE -342 ± 3 kJ/mol, barrier 52 ± 3 kJ/mol
  C=C(C#[N+][O-])C(F)(F)F   ΔE -194 ± 3 kJ/mol, barrier 309 ± 3 kJ/mol
  [O-]/[N+](C=C=C(F)F)=C/F   ΔE 20 ± 3 kJ/mol, barrier 368 ± 3 kJ/mol
# C#CCCO.C#[N+][O-]
  OCCc1ccno1   ΔE -338 ± 2 kJ/mol, barrier 61 ± 2 kJ/mol
  C#CCCO/C=N\O   ΔE -110 ± 2 kJ/mol, barrier 110 ± 2 kJ/mol
  C=C=CCO.[C-]#[N+]O   ΔE 64 ± 2 kJ/mol, barrier 227 ± 3 kJ/mol
  C#CCCO.[C-]#[N+]O   ΔE 61 ± 2 kJ/mol, barrier 240 ± 2 kJ/mol
# C#CC1CC1.c1ccoc1
  C1=C[C@H]2O[C@@H]1C=C2C1CC1   ΔE -53 ± 2 kJ/mol, barrier 119 ± 2 kJ/mol
  C(=CC1C=COC1)=C1CC1   ΔE 13 ± 2 kJ/mol, barrier 194 ± 2 kJ/mol
  C(#CC1C=CCO1)C1CC1   ΔE -13 ± 2 kJ/mol, barrier 204 ± 2 kJ/mol
  C#CC1(C2C=CCO2)CC1   ΔE -26 ± 2 kJ/mol, barrier 273 ± 2 kJ/mol
  C#C[C@H]1C[C@H]1[C@H]1C=CCO1   ΔE -21 ± 2 kJ/mol, barrier 291 ± 2 kJ/mol
  C=C(c1ccoc1)C1CC1   ΔE -169 ± 2 kJ/mol, barrier 324 ± 2 kJ/mol
# C#CS(C)(=O)=O.c1ccoc1
  CS(=O)(=O)C1=C[C@H]2C=C[C@@H]1O2   ΔE -93 ± 3 kJ/mol, barrier 76 ± 3 kJ/mol
  CS1(=O)=C=CC2OC=CC2O1   ΔE 58 ± 3 kJ/mol, barrier 131 ± 4 kJ/mol
  CS1(=O)=C=CC2C=COC2O1   ΔE 54 ± 3 kJ/mol, barrier 149 ± 3 kJ/mol
  CS(=O)(O)=C=Cc1ccoc1   ΔE 29 ± 3 kJ/mol, barrier 161 ± 3 kJ/mol
  CS(=O)(=O)C#CC1C=CCO1   ΔE -22 ± 3 kJ/mol, barrier 185 ± 3 kJ/mol
  C#CS(=O)(=O)CC1C=CCO1   ΔE -12 ± 3 kJ/mol, barrier 258 ± 3 kJ/mol
  C=C(c1ccco1)S(C)(=O)=O   ΔE -218 ± 3 kJ/mol, barrier 271 ± 3 kJ/mol
  C#CS(=C)(=O)OC1CC=CO1   ΔE 185 ± 3 kJ/mol, barrier 273 ± 4 kJ/mol
  C#CS(=C)(=O)OC1C=COC1   ΔE 200 ± 3 kJ/mol, barrier 276 ± 4 kJ/mol
  C#CS(C)(=O)(O)c1ccco1   ΔE 230 ± 3 kJ/mol, barrier 311 ± 4 kJ/mol
  C#CS(C)(=O)(O)c1ccoc1   ΔE 214 ± 3 kJ/mol, barrier 315 ± 4 kJ/mol